Isomers, calculated energies in kcal/mol (gas phase, electronic energies; best shapes found; ±0.7 kcal/mol)

| isomer | energy |
|---|---|
| C[C@H]1CN[C@](C)(Cl)[Si@@]1(C)N | 0.0 |
| C[C@H]1CN[C@](C)(Cl)[Si@H]1CN | 38.5 |
| C[C@H]1CN[C@](C)(Cl)[Si-]1C[NH3+] | 86.2 |
| C[C-]1C[NH2+][C@](C)(Cl)[Si@H]1CN | 99.8 |